[1,6] shift of a group: 5 computed examples (gas phase, no zero-point energy; closed-shell steps only; machine-learned potential, ±0.6 kcal/mol)

barrier, reaction energy in kcal/mol
O=S(=O)([O-])OCC1CC1 → [CH2-]C1COS(=O)(=O)OC1: 64.7, 57.6
COCCOS(=O)(=O)[O-] → COS(=O)(=O)OCC[O-]: 69.4, 45.2
COC(=O)CO[N+](=O)[O-] → CO[N+](=O)OCC(=O)[O-]: 91.2, 45.3
COC(=O)COS(=O)(=O)[O-] → COS(=O)(=O)OCC(=O)[O-]: 72.7, 16.0
O=S(=O)([O-])OCC1CO1 → O=S1(=O)OCC([O-])CO1: 27.6, 18.6